Calculated reaction energies (gas phase, no zero-point energy; reactants and products apart; closed-shell steps only; ±3 kJ/mol)

reaction, reaction energy (kJ/mol)
CBC.CC(=O)CC(=O)OC(C)=O>>CB(C)OC(C)OC(=O)CC(C)=O  -201
C=CN(C)C.CC(=O)OC(=O)CF>>C=C(OC(=O)CF)OC(C)N(C)C  14
C=CN(C)C.CC(=O)OC(=O)CF>>C=C(OCCN(C)C)OC(=O)CF  42
CS.FCC(F)F>>CSC(F)CF.F  -18
CS.FCC(F)F>>F.FC(F)CCS  -62
CS.FCC(F)F>>CC(F)C(F)F.S  -34